Easiest reactions found, calculated (electronic energies, gas phase; products apart; machine-learned potential)

Reactant: O=C(/C=C(\O)CF)C[N+](=O)[O-]
Product: C=[N+]([O-])OC(=O)/C=C(\O)CF
Reaction energy: 10.5 ± 0.8 kcal/mol
Barrier: 54.6 ± 0.8 kcal/mol

Reactant: O=C(/C=C(\O)CF)C[N+](=O)[O-]
Product: O=NOCC(=O)/C=C(\O)CF
Reaction energy: 0.3 ± 0.8 kcal/mol
Barrier: 66.6 ± 0.8 kcal/mol

Reactant: O=C(/C=C(\O)CF)C[N+](=O)[O-]
Product: O=C(/C=C(\O)CF)/C=[N+](/[O-])O
Reaction energy: 3.2 ± 0.8 kcal/mol
Barrier: 68.3 ± 0.8 kcal/mol

---

Reactant: CS(=O)/C(O)=C/C(=O)CC1CC1
Product: CS(=O)C(=O)/C=C(\O)CC1CC1
Reaction energy: -3.2 ± 0.8 kcal/mol
Barrier: 2.8 ± 0.8 kcal/mol

Reactant: CS(=O)/C(O)=C/C(=O)CC1CC1
Product: C[SH]=O.O=C=CC(=O)CC1CC1
Reaction energy: 28.3 ± 0.8 kcal/mol
Barrier: 54.0 ± 0.8 kcal/mol

---

Reactant: S[C@H]1[C@H]2C=C[C@@H]12
Product: SC1C=CC=C1
Reaction energy: -47.5 ± 0.4 kcal/mol
Barrier: 25.3 ± 2.2 kcal/mol

Reactant: S[C@H]1[C@H]2C=C[C@@H]12
Product: S=CC1C=CC1
Reaction energy: -20.3 ± 0.4 kcal/mol
Barrier: 31.2 ± 0.4 kcal/mol

Reactant: S[C@H]1[C@H]2C=C[C@@H]12
Product: S/C=C1/C=CC1
Reaction energy: -21.6 ± 0.4 kcal/mol
Barrier: 54.0 ± 0.4 kcal/mol

---

Reactant: CC1(N)NCCCS1
Product: CC(=N)NCCCS
Reaction energy: 1.7 ± 0.6 kcal/mol
Barrier: 28.0 ± 0.6 kcal/mol

Reactant: CC1(N)NCCCS1
Product: C/C(N)=[NH+]\CCC[S-]
Reaction energy: 18.8 ± 0.6 kcal/mol
Barrier: 28.3 ± 0.6 kcal/mol

Reactant: CC1(N)NCCCS1
Product: CC1=NCCCS1.N
Reaction energy: 6.0 ± 0.6 kcal/mol
Barrier: 59.1 ± 0.6 kcal/mol

Reactant: CC1(N)NCCCS1
Product: CC(=N)SCCCN
Reaction energy: 7.9 ± 0.6 kcal/mol
Barrier: 64.5 ± 0.6 kcal/mol

Reactant: CC1(N)NCCCS1
Product: C=C(N)SCCCN
Reaction energy: 16.7 ± 0.6 kcal/mol
Barrier: 72.5 ± 0.6 kcal/mol

Reactant: CC1(N)NCCCS1
Product: C=CCSC(C)(N)N
Reaction energy: 14.2 ± 0.6 kcal/mol
Barrier: 76.2 ± 0.6 kcal/mol

Reactant: CC1(N)NCCCS1
Product: C=CCNC(C)(N)S
Reaction energy: 19.9 ± 0.6 kcal/mol
Barrier: 81.5 ± 2.1 kcal/mol